Computed reactant, transition state and product (gas phase, no zero-point energy; from a machine-learned potential, ±1.5 kcal/mol)

CC(=O)OC1CN1c1ccco1 → CC(=O)OC/C=N\c1ccco1

Start (Å)
C -0.51 1.96 -0.71
N 0.36 1.68 0.44
C -0.99 1.19 0.46
C 1.41 0.78 0.26
C 2.23 0.50 -0.79
C 3.18 -0.45 -0.28
C 2.85 -0.66 1.01
O 1.77 0.09 1.36
O -1.13 -0.20 0.30
C -2.40 -0.61 0.06
C -2.45 -2.10 -0.12
O -3.33 0.15 -0.02
H -0.34 1.37 -1.60
H -0.79 2.99 -0.85
H -1.65 1.61 1.20
H 2.17 0.92 -1.78
H 3.99 -0.90 -0.81
H 3.26 -1.28 1.79
H -1.68 -2.59 0.46
H -2.29 -2.32 -1.18
H -3.44 -2.45 0.16

Saddle point (Å), 41 kcal/mol above the start
C -0.97 2.00 -0.23
N 0.10 1.06 1.65
C -1.09 1.25 0.98
C 1.10 0.47 1.02
C 1.30 -0.12 -0.23
C 2.63 -0.59 -0.25
C 3.16 -0.27 0.97
O 2.26 0.37 1.74
O -1.77 -0.26 0.60
C -1.75 -0.49 -0.67
C -1.80 -1.94 -1.06
O -1.65 0.41 -1.53
H -0.00 2.13 -0.68
H -1.77 2.68 -0.51
H -1.88 1.57 1.65
H 0.58 -0.19 -1.03
H 3.14 -1.10 -1.05
H 4.13 -0.44 1.41
H -1.22 -2.53 -0.35
H -1.43 -2.06 -2.07
H -2.83 -2.28 -1.02

Product (Å), -16 kcal/mol from the start
C -0.99 1.28 -0.23
N 0.44 0.82 1.76
C -0.69 1.13 1.24
C 1.54 0.49 1.00
C 1.78 -0.08 -0.22
C 3.20 -0.21 -0.32
C 3.71 0.28 0.84
O 2.72 0.70 1.66
O -3.20 -0.04 0.27
C -2.44 -0.55 -0.51
C -2.63 -1.87 -1.19
O -1.26 0.01 -0.86
H -0.12 1.67 -0.76
H -1.85 1.93 -0.36
H -1.50 1.34 1.93
H 1.04 -0.40 -0.92
H 3.76 -0.63 -1.14
H 4.71 0.40 1.21
H -1.91 -2.58 -0.79
H -2.45 -1.78 -2.26
H -3.63 -2.23 -1.00

Changing bonds at start, saddle and product (Å; atoms numbered as listed): C1-N2 1.47, 2.36, 2.49; C3-O9 1.40, 1.70, 2.94; C1-O12 3.41, 2.17, 1.44